Easiest reactions found, calculated (electronic energies, gas phase; products apart; closed-shell steps only)

reaction, reaction energy, barrier (kcal/mol)
NCCC=C=CCCO>>C=CC=C=CCCN.O  9.0 ± 0.6  72.2 ± 0.6
NCCC=C=CCCO>>C=O.CC=C=CCCN  19.1 ± 0.6  92.9 ± 0.6
C=C=CCOc1ccccc1>>C=CC(=C)C1C=CC=CC1=O  -4.9 ± 0.5  40.1 ± 0.4
C=C=CCOc1ccccc1>>C=C1[C@@H]2C=C[C@H]3C(=C2)OC[C@@H]13  25.7 ± 0.5  58.7 ± 0.5
COC(=O)C=C=CCc1ccccc1>>COC(=O)/C=C1/C=CC2=CC=CC1C2  23.6 ± 0.6  103.1 ± 2.1
CC(=O)OCC=C=CN>>C=C/C(=C\N)OC(C)=O  -14.9 ± 0.6  40.9 ± 0.6
CC(=O)OCC=C=CN>>C=C([O-])OC/C=C/C=[NH2+]  35.7 ± 2.1  52.5 ± 0.7
CC(=O)OCC=C=CN>>CC(=O)OC/C=C\C=N  -16.1 ± 0.6  53.8 ± 0.6
CC(=O)OCC=C=CN>>C=C=C=CN.CC(=O)O  17.9 ± 0.6  61.4 ± 0.7
CC(=O)OCC=C=CN>>C=C=O.NC=C=CCO  39.9 ± 0.6  77.5 ± 0.6
CS(=O)CC=C=C[SiH3]>>C=C/C(=C\[SiH3])OSC  -11.0 ± 0.6  24.2 ± 0.6
CS(=O)CC=C=C[SiH3]>>C=C/C=C/[SiH3].C=S=O  5.7 ± 0.6  40.8 ± 0.6
CS(=O)CC=C=C[SiH3]>>C[S+](O)/C=C/[C-]=C\[SiH3]  25.2 ± 0.6  49.5 ± 0.6
CS(=O)CC=C=C[SiH3]>>[CH2-][S+](O)CC=C=C[SiH3]  28.1 ± 0.6  50.9 ± 0.6
CC=C=CCC(=O)O>>C=C/C=C/C.O=C=O  -19.6 ± 0.3  42.7 ± 0.3
CC=C=CCC(=O)O>>C=C/C=C\C.O=C=O  -18.5 ± 0.3  52.0 ± 0.4
CC=C=CCC(=O)O>>CCC1=CCC(=O)O1  -23.1 ± 0.3  58.4 ± 0.4
CC=C=CCC(=O)O>>C#CC(C)OC(=C)O  37.3 ± 0.3  60.6 ± 0.4
CC=C=CCC(=O)O>>C/C=C1/CCC(=O)O1  -22.5 ± 0.3  66.5 ± 0.3
CC=C=CCC(=O)O>>CC=C=CC=C(O)O  18.6 ± 0.3  71.3 ± 0.3
CC=C=CCC(=O)O>>CC=C=CC.O=C=O  -5.8 ± 0.3  75.6 ± 0.3
CS(=O)C=C=CCC(N)=O>>C[S+](O)C=C=[C-]CC(N)=O  22.8 ± 0.7  45.1 ± 0.7
CS(=O)C=C=CCC(N)=O>>C[S+]1C=C2[CH-]CC(N)(O2)O1  54.0 ± 0.7  55.9 ± 0.7
CS(=O)C=C=CCC(N)=O>>C=C/C=C/S(C)=O.N=C=O  6.6 ± 0.7  60.8 ± 0.8
CS(=O)C=C=CCC(N)=O>>CS(=O)/C=C\C=C\C(N)=O  -9.3 ± 0.7  66.8 ± 0.7
CS(=O)C=C=CCC(N)=O>>CS/C=C\C(=O)CC(N)=O  -37.8 ± 0.7  76.6 ± 0.7
C(=CCc1ccccc1)=CC1CC1>>CC/C=C/C#CCc1ccccc1  -9.6 ± 0.5  74.3 ± 0.6